Easiest reactions found, calculated (electronic energies, gas phase; relative to separate molecules; products apart, ions in contact; closed-shell steps only)

CC(=N)CC(N)(O)SN

| product | reaction energy (kcal/mol) | barrier (kcal/mol) |
|---|---|---|
| CC(=N)CC(N)=O.[NH3+][S-] | 16 ± 1 | 18 ± 1 |
| CC(=N)CC([NH3+])([O-])SN | 18 ± 1 | 38 ± 1 |
| CC(=N)CC(=O)SN.N | 4 ± 1 | 45 ± 1 |
| C=C(C)N.N=C(O)SN | 15 ± 1 | 47 ± 1 |
| CC(=N)CC(=N)SN.O | 10 ± 1 | 61 ± 1 |
| C/C(N)=C/C(N)(O)SN | 3 ± 1 | 71 ± 1 |

CC(C)(Br)C(N)N

| product | reaction energy (kcal/mol) | barrier (kcal/mol) |
|---|---|---|
| CC1(C)[NH2+]C1N.[Br-] | 15 ± 1 | 35 ± 1 |
| Br.C=C(C)C(N)N | 24 ± 1 | 48 ± 1 |
| Br.CC(C)=C(N)N | 17 ± 1 | 51 ± 1 |
| CC(C)(Br)C=N.N | 14 ± 1 | 54 ± 1 |

CC/N=C1/OCCSS1

| product | reaction energy (kcal/mol) | barrier (kcal/mol) |
|---|---|---|
| C/C=N/C(=S)OCCS | 4 ± 1 | 63 ± 1 |

CC(C)(CS)C(N)O

| product | reaction energy (kcal/mol) | barrier (kcal/mol) |
|---|---|---|
| CC(C)(C=O)CS.N | 11 ± 1 | 38 ± 1 |
| CC(C)(C=N)CS.O | 13 ± 1 | 56 ± 1 |
| C=S.CC(C)C(N)O | 28 ± 1 | 79 ± 1 |
| CC(C)CS.NC=O | 1 ± 1 | 80 ± 1 |
| CC(C)CS.N=CO | 12 ± 1 | 98 ± 1 |

C=C[C@@](C)(N)[C@@H](C)Cl

| product | reaction energy (kcal/mol) | barrier (kcal/mol) |
|---|---|---|
| C=CC(C)(N)C=C.Cl | 22 ± 1 | 54 ± 1 |
| C/C=C(\C)N.C=CCl | 24 ± 1 | 63 ± 1 |
| C=CC(=C)C(C)Cl.N | 15 ± 1 | 72 ± 1 |
| C[C@@H]1N[C@@]1(C)[C@@H](C)Cl | 8 ± 1 | 79 ± 1 |
| C[C@@H](Cl)[C@@]1(N)C[C@@H]1C | 3 ± 1 | 83 ± 2 |
| C[C@@]1(N)CCC[C@H]1Cl | -16 ± 1 | 111 ± 1 |

CC1SCNOC1=C=O

| product | reaction energy (kcal/mol) | barrier (kcal/mol) |
|---|---|---|
| CC(SC=N)C(=O)C=O | -45 ± 1 | 23 ± 2 |
| C=NOC(=C=O)C(C)S | 9 ± 1 | 56 ± 1 |

CN(N)CF.CNC#N

| product | reaction energy (kcal/mol) | barrier (kcal/mol) |
|---|---|---|
| CN(N)CF.CN=C=N | 4 ± 1 | 30 ± 1 |
| CNC(=N)NN(C)CF | -20 ± 1 | 50 ± 1 |

C=NNC(CC)=C(C)C

| product | reaction energy (kcal/mol) | barrier (kcal/mol) |
|---|---|---|
| C#N.CCC(=N)C(C)C | -18 ± 1 | 34 ± 1 |
| C#N.CCC(N)=C(C)C | -14 ± 1 | 62 ± 1 |
| C=[NH+][N-]C(CC)=C(C)C | 18 ± 1 | 64 ± 1 |

CN[C@@H](Br)[C@](N)(CO)N=O

| product | reaction energy (kcal/mol) | barrier (kcal/mol) |
|---|---|---|
| CNC(Br)/C(N)=C/O.N=O | 26 ± 1 | 44 ± 1 |
| CN[C@@H](Br)[C@]1(N)[C@H](O)N1O | 7 ± 1 | 68 ± 1 |
| CN[C@@H](Br)[C@H](CO)NN=O | 0 ± 1 | 84 ± 2 |
| CNC(Br)C(=N)CO.N=O | 26 ± 1 | 96 ± 2 |

FC1=C2CN2N=C1.NCCON1OO1

| product | reaction energy (kcal/mol) | barrier (kcal/mol) |
|---|---|---|
| F[C@@]12C=NN3C[C@]31O2.NCCON=O | -80 ± 1 | 14 ± 1 |

C[C@@]1(O)CCO[C@@]1(C)P

| product | reaction energy (kcal/mol) | barrier (kcal/mol) |
|---|---|---|
| CC(=P)C(C)(O)CCO | 9 ± 1 | 47 ± 1 |
| C=C1OCCC1(C)O.P | 20 ± 1 | 63 ± 1 |
| C=C(P)C(C)(O)CCO | 12 ± 1 | 68 ± 1 |
| CC1=CCOC1(C)P.O | 12 ± 1 | 68 ± 1 |
| C=C1CCOC1(C)P.O | 15 ± 1 | 69 ± 1 |
| C=C[C@@](C)(O)[C@@](C)(O)P | 10 ± 1 | 89 ± 1 |

C/C=C(CNC)\N=C\CC

| product | reaction energy (kcal/mol) | barrier (kcal/mol) |
|---|---|---|
| CCC1CCC(CNC)=N1 | -19 ± 1 | 74 ± 1 |